Loss of acetylene, calculated (gas phase, no zero-point energy; products apart; closed-shell steps only; machine-learned potential, ±3 kJ/mol)

(barrier, reaction energy; kJ/mol)
C=CC/C(=C\C)CCl | C#C.C=C(CC)CCl | 306 | 165
C=C/C(C#C[SiH](C)N)=C\C | C#C.CC=C=C=C[SiH](C)N | 362 | 242
C#CN(C=C)CCSC | C#C.C=C=NCCSC | 265 | 96
C=CC(/N=C/C)C(=C)O | C#C.C=C(O)/C=N/CC | 274 | 148
C=CC(C=C)CN | C#C.C/C=C/CN | 298 | 154
C#CC(N)(O)CCP | C#C.NC(=O)CCP | 226 | -12